Calculated reactions (electronic energies, gas phase; closed-shell steps only)

reaction, barrier (kJ/mol)
NC#C[C@H]1OC[C@H]1S -> N[C]/C=C/OCC=S | 200 ± 9
NC#C[C@H]1OC[C@H]1S -> NC#CCOCC=S | 274 ± 2
NC#C[C@H]1OC[C@H]1S -> COC(C#CN)C=S | 305 ± 2
C=C1OCC(F)(Br)S1 -> Br.C=C1OC=C(F)S1 | 205 ± 2
C=C1OCC(F)(Br)S1 -> C=C1OC=C(Br)S1.F | 263 ± 2
C=C1OCC(F)(Br)S1 -> C=C(F)Br.O=C1CS1 | 288 ± 9
C=C1OCC(F)(Br)S1 -> F[C@]12CO[C@@]1(CBr)S2 | 297 ± 9
C=C1OCC(F)(Br)S1 -> C=CSC(F)(Br)C=O | 408 ± 2
CC(C)/C=C/[N+](=O)OCO -> CC(C)/C=C/N=[OH+].O=CO | 235 ± 3
CC(C)=C=C1CCNC1 -> CC(C)=[C-]C1=CC[NH2+]C1 | 295 ± 3
CC(C)=C=C1CCNC1 -> C=NCC(=C)C=C(C)C | 295 ± 9
CC(C)=C=C1CCNC1 -> C=C(C=C(C)C)CC=N | 308 ± 9
CC(C)=C=C1CCNC1 -> C=C(C)C#CCNCC | 363 ± 9
CC(C)=C=C1CCNC1 -> CC(C)=CC12CCN1C2 | 372 ± 3